Lowest calculated barriers found (gas phase, electronic energies; relative to separate molecules; ±0.7 kcal/mol)

Start: [SiH4].c1coc(C2CCC2)c1

| product | reaction energy (kcal/mol) | barrier (kcal/mol) |
|---|---|---|
| [SiH3][C@@H]1C=C[C@@H](C2CCC2)O1 | -4.8 | 38.4 |
| [SiH3]C1(C2CCC2)C=CCO1 | -4.9 | 38.6 |
| [SiH3]C1(C2CCC2)CC=CO1 | -6.5 | 60.9 |
| [SiH3]C1C=C(C2CCC2)OC1 | -10.6 | 69.3 |
| [SiH3]C1(C2CCC2)C=C[CH-][OH+]1 | 68.2 | 90.1 |